Isomers by computed energy, eV (gas phase, electronic energies; best shapes found; ±0.03 eV)

CCC(=O)/N=N/C=C\C=C=S  0.00
CCC(=O)/N=N/C=C/C=C=S  0.01
CCC(=O)/N=N/C1C=C[C]S1  1.20